Loss of methanol, calculated barrier and reaction energy (gas phase, no zero-point energy; products apart, ions in contact; closed-shell steps only; machine-learned potential, ±1.8 kJ/mol)

(barrier, reaction energy; kJ/mol)
COC[S+]1CC1 | C1C2C[S+]12.CO | 372 | 41
CO[C@](N)(O)[C@@H](C)N=O | CC(N=O)C(N)=O.CO | 169 | -7
C=CC(OC)=C1OCCO1 | C=C=C=C1OCCO1.CO | 364 | 159
COC(C)(C)C1(C)CC1 | C=C(C)C1(C)CC1.CO | 268 | 70
COC(O)(C=O)[SiH2]C | C/[SiH]=C(\O)C=O.CO | 270 | 114
C/C=C(\C)C(C)(CC)OC | C=C(CC)/C(C)=C/C.CO | 282 | 65